Substituent effects on [R]C(=C)C with hydroxyborane (addition), computed (gas phase, no zero-point energy; relative to separate molecules; lowest routes found; ±0.5 kcal/mol)

R = dimethylphosphino: BO.C=C(C)P(C)C → BOC(C)(C)P(C)C

R,barrier relative to R = H / kcal/mol,reaction energy / kcal/mol
fluoro,-1.6,-22.2
cyanomethyl,0.3,-16.1
dimethylphosphino,-1.0,-14.1
carboxy,3.5,-12.9
methyl,-3.4,-16.5
H,0.0,-17.9
(R = H: 48.9 kcal/mol)